Calculated barriers for different R in [R]CCOS(C)(=O)=O (gas phase, no zero-point energy; products apart; lowest routes found; ±0.7 kcal/mol)

R = ethyl: CCCCOS(C)(=O)=O → C=CCC.CS(=O)(=O)O

R,barrier / kcal/mol,reaction energy / kcal/mol
2-thienyl,45,+13
ethyl,45,+16
difluoromethyl,46,+18
aminomethyl,46,+17
cyclopropyl,46,+15
methoxymethyl,46,+19
oxiranyl,47,+16
bromo,48,+17
cyanomethyl,49,+18
trifluoromethoxy,49,+15